Calculated reactions (gas phase, no zero-point energy; relative to separate molecules; from a machine-learned potential, ±0.7 kcal/mol)

CC1=NSOC1.CC1CC1=O

| product | barrier (kcal/mol) |
|---|---|
| CC1=COSN1[C@]1(O)C[C@H]1C | 37 |
| CC1=C(OC2(C)COSN2)C1 | 42 |

C/N=C/C#CN.O=C(Br)CNO

| product | barrier (kcal/mol) |
|---|---|
| CNC=C=C(N)N(O)CC(=O)Br | 30 |

C=C(C)C[C@H](C)[C@H](N)O

| product | barrier (kcal/mol) |
|---|---|
| C=C(C)CC(C)C=O.N | 41 |
| C=C(C)CC(C)C=N.O | 55 |
| C[C@H]1CC(C)(C)N[C@@H]1O | 59 |
| C=C(C)CCC.NC=O | 82 |
| C=C(C)CCC.N=CO | 97 |
| C[C@@H]1C[C@H](C)[C@](N)(O)C1 | 107 |